Isomers, calculated energies in kcal/mol (gas phase, no zero-point energy; best shapes found; machine-learned potential)

C=C=C=CNCN < CC#CC1NCN1 < CC1=[C-]C2NC[NH+]12
0, 8 ± 1, 58 ± 1

CNC1=C(C)SBC1CCl < C/N=C1/C(C)=[S+][BH2-]C1CCl < C/N=C1/[C-](C)[SH+]BC1CCl
0, 24 ± 1, 70 ± 1

N#CC1=C(F)CC(=O)O1 < C=C(F)C(=O)C(=O)C#N < N#CC(=O)C1(F)CC1=O
0, 21 ± 1, 44 ± 1

C=C=C(C=C=CC)OP < C#CC(C)CC#COP < C#CC(C)C/C=[C-]/[O+]=P
0, 11 ± 1, 37 ± 2

N=NC/C(=C\C(F)=C/[O-])[S+]=N < N=NCC(=C=C(F)C=O)SN ≈ C=NNC(F)(C#CSN)C=O < [NH-]/[NH+]=C/C(=C=C(F)C=O)SN
0, 4 ± 1, 4 ± 1, 14 ± 1

C=NOC(=S)C(CC)N=O ≈ C=NOC(=S)C1CCN1O < C=NO/C(S)=C/CCN=O < C=NO[C@@]1(S)ON2CC[C@H]21
0, 0, 10 ± 1, 18 ± 1

C=N/C(Br)=C(/C)C=O < CC1(C=O)CN=C1Br < CC(Br)(C=O)C1=NC1 < C[C@@]12C=N[C@]1(Br)[C@@H]2O
0, 7 ± 1, 22 ± 1, 39 ± 1

CSC1=CC(F)[SiH2]1 < C[SiH2][C@H]1C(=S)[C@@H]1F < CSC(=[SiH2])/C=C/F < CS/C(C=[SiH2])=C\F < CS[C@@]12[SiH2][C@@H]1[C@H]2F < CS[C][SiH2]/C=C/F
0, 12 ± 1, 22 ± 1, 25 ± 1, 26 ± 1, 38 ± 1

CN/C=C(\C)CNC=O < CNC1=C(C)CNC1O < CN/C(C=O)=C(\C)CN < CN/C=C(\C)C/N=C\O ≈ CN[C@@]12O[C@@H]1NC[C@H]2C < CN[C@H]1[C@]2(C)CN[C@]12O
0, 5 ± 1, 12 ± 1, 16 ± 1, 16 ± 1, 43 ± 1

C=NC(C)(C=O)CCl < C=N[C@@H]1OC[C@@]1(C)Cl < C=N[C@@]1(C)CO[C@@H]1Cl
0, 11 ± 1, 15 ± 1